Calculated barriers (gas phase, electronic energies; relative to separate molecules; closed-shell steps only)

reactant: C1CC2C[C:2](=[CH2:1])[O:3]C2=N1
product: C1CC(C[C:2]#[CH:1])C([OH:3])=N1
bonds: broken C1-H4, C2-O3; formed O3-H4
barrier: 81 ± 1 kcal/mol

reactant: C=C1C[CH:1]2C(=N[CH2:3][CH2:2]2)O1
product: C=C1C[C:1]([CH3:2])=C(N=[CH2:3])O1
bonds: broken C1-H4, C2-C3; formed C2-H4
barrier: 92 ± 1 kcal/mol

reactant: C=C1CC2C(=[N:3][CH2:2][CH2:1]2)O1
product: C=C1CC([CH:1]=[CH2:2])C(=[NH:3])O1
bonds: broken C1-H4, C2-N3; formed N3-H4
barrier: 100 ± 1 kcal/mol

reactant: O=C(Cl)[C@@:1]12N[C@:2]1(Br)[N:3](Cl)[O:4]2
product: O=C(Cl)[C:1](N/[C:2](Br)=[N:3]/Cl)=[O:4]
bonds: broken C1-C2, N3-O4
barrier: 18 ± 2 kcal/mol

reactant: ClC(=[O:1])[C@:2]12ON(Cl)[C@@:4]1(Br)[NH:3]2
product: Cl/C([OH:1])=[C:2]1\ON(Cl)[C:4](Br)=[N:3]1
bonds: broken C2-C4, N3-H5; formed O1-H5
barrier: 43 ± 1 kcal/mol

reactant: O=C(Cl)[C@:1]12[C@](Br)(N(Cl)[O:3]1)[NH:2]2
product: O=C(Cl)[C:1]1=[N:2]C1(Br)N(Cl)[OH:3]
bonds: broken C1-O3, N2-H4; formed O3-H4
barrier: 55 ± 1 kcal/mol

reactant: C[C:1](C1CS1)=[O:2].N[SiH]1C([CH3:3])=[CH:4]1
product: C[C@:1]([C@H]1CS1)([OH:2])[C@@H:4]1C(=[CH2:3])[Si@H]1N
bonds: broken C3-H5; formed C1-C4, O2-H5
barrier: 38 ± 1 kcal/mol

reactant: CC1=C[SiH]1[NH2:3].C[C:1](C1CS1)=[O:2]
product: CC1=C[Si@@H]1[NH:3][C@:1](C)([C@@H]1CS1)[OH:2]
bonds: broken N3-H4; formed C1-N3, O2-H4
barrier: 39 ± 1 kcal/mol

reactant: CC1=[CH:3][SiH:4]1N.C[C:1](C1CS1)=[O:2]
product: CC1=[CH:3][C@@:1](C)([C@H]2CS2)[OH+:2][Si-:4]1N
bonds: broken C3-Si4, Si4-H5; formed C1-C3, O2-Si4, O2-H5
barrier: 40 ± 1 kcal/mol

reactant: CC(=[O:1])[CH:2]1CS1.C[C:3]1=[CH:4][SiH]1N
product: C/C([O:1][C@:3]1(C)[Si@@H](N)[CH2:4]1)=[C:2]1/CS1
bonds: broken C2-H5; formed O1-C3, H5-C4
barrier: 46 ± 1 kcal/mol

reactant: CC(=O)C1[CH2:1][S:2]1.C[C:3]1=C[SiH:4]1N
product: CC(=O)[C@@H]1[CH2:1][C:3](C)=C[Si@H:4](N)[S:2]1
bonds: broken C1-S2, C3-Si4; formed C1-C3, S2-Si4
barrier: 49 ± 1 kcal/mol

reactant: CB/[C:1](F)=[CH:2]/C.FC[CH2:4]N=[CH2:3]
product: CB[C@H:1](F)[C@@H:2](C)[CH2:3]/N=[CH:4]/CF
bonds: broken C4-H5; formed C1-H5, C2-C3
barrier: 28 ± 1 kcal/mol

reactant: C=N[CH2:3]CF.CB/[C:1](F)=[CH:2]/C
product: C=N[C@@H:3](CF)[C@@H:2](C)[C@H:1](F)BC
bonds: broken C3-H4; formed C1-H4, C2-C3
barrier: 76 ± 1 kcal/mol

reactant: C[C:2](=O)[O:1]C(=O)C[SiH3].C[S+](C)[CH2-:3]
product: C[S+](C)[CH2:3][C:2](C)=O.O=C(C[SiH3])[O-:1]
bonds: broken O1-C2; formed C2-C3
barrier: -2 ± 1 kcal/mol

reactant: N#C[C@:1]12N[C@H:2]1OC2=O
product: N#C[c:1]1[nH+][cH:2]oc1[O-]
bonds: broken C1-C2
barrier: 27 ± 1 kcal/mol

reactant: N#C[C@@]12C(=O)[O:3][C@@H:2]1[NH:1]2
product: N#CC1(C(=O)[OH:3])[N:1]=[CH:2]1
bonds: broken N1-H4, C2-O3; formed O3-H4
barrier: 41 ± 1 kcal/mol

reactant: C=[CH:1][CH2:2][B:3](C)CC(C)C
product: C=[C:1]=[CH2:2].CC(C)C[BH:3]C
bonds: broken C1-H4, C2-B3; formed B3-H4
barrier: 47 ± 1 kcal/mol

reactant: C=C[CH2:1][B:2](CC(C)C)[CH3:3]
product: C=C[CH3:1].CC(C)C[B:2]=[CH2:3]
bonds: broken C1-B2, C3-H4; formed C1-H4
barrier: 66 ± 1 kcal/mol

reactant: C=CCB(C)[CH2:1][CH:2](C)[CH3:3]
product: C=CCB(C)[CH3:1].C[CH:2]=[CH2:3]
bonds: broken C1-C2, C3-H4; formed C1-H4
barrier: 102 ± 1 kcal/mol

reactant: CC(C)[CH2:4][B:3](C)C[CH:2]=[CH2:1]
product: CC(C)[CH2:4][CH2:1][CH:2]1C[B:3]1C
bonds: broken B3-C4; formed C1-C4, C2-B3
barrier: 109 ± 2 kcal/mol

reactant: CO/C=C/[N+](=[O:1])[O-:2].[PH3:3]
product: CO/C=C/N([O:1][PH2:3])[OH:2]
bonds: broken P3-H4; formed O1-P3, O2-H4
barrier: 39 ± 2 kcal/mol

reactant: CO/C=C/[N+:1](=O)[O-:2].[PH3:3]
product: CO/C=C/[N:1]=O.[O:2]=[PH3:3]
bonds: broken N1-O2; formed O2-P3
barrier: 45 ± 2 kcal/mol